Isomers, calculated energies in kJ/mol (gas phase, electronic energies; best shapes found)

CC/C(C=O)=C/O  0
CC/C=C\OC=O  13 ± 1
CCC(C=O)C=O  24 ± 1

---

C/N=C(\F)CCC(C)S  0
CCC(C)(S)/C(F)=N/C  10 ± 3
CN[C@]1(F)CC[C@]1(C)S  32 ± 3

---

C/C=N/C(C)=C/CCC  0
CC/N=C(\C)C1CCC1  32 ± 3
CCNC(C)=C1CCC1  53 ± 3

---

C=C(C)C(C)COC(=O)C#N  0
C=C(CN=C=C=O)C(C)CO  241 ± 3
C[C@H]1CO[C@]1(C)CN=C=C=O  251 ± 3

---

O=C/C=C(\O)Br  0
O=C/C=C(/O)Br  37 ± 2
OC1=CC(Br)O1  124 ± 2
OC1(Br)C=CO1  139 ± 2

---

CCOC1=C[C@H]2C[C@@H]12  0
C/C=C1C=C/1OCC  47 ± 1
CCOC1=C2[C@H]1[C@H]2C  114 ± 1